[R]CC(=NO)B(O)O ([1,3] hydrogen shift): computed barriers against R (gas phase, no zero-point energy; closed-shell steps only; lowest routes found; machine-learned potential, ±0.7 kcal/mol)

R = methylsulfonyl: CS(=O)(=O)C/C(=N/O)B(O)O → CS(=O)(=O)CC(N=O)B(O)O

R,barrier / kcal/mol,reaction energy / kcal/mol
trifluoromethyl,67.9,17.7
methylsulfonyl,68.4,18.1
H,69.0,19.2
oxiranyl,69.1,18.8
chloro,69.3,18.5